Isomers by computed energy, eV (gas phase, electronic energies; best shapes found; ±0.03 eV)

C[C@@H]1C[C@H](C)S[C@]1(C)O  0.00
C[C@@H]1C[C@@H](C)[C@@](C)(O)S1  0.01
C[C@@H]1CCCS[C@]1(C)O  0.02
C[C@@H]1C[C@H](C)O[C@@]1(C)S  0.37
C=CC[C@@H](C)[C@@](C)(O)S  1.00